Computed reactions, easiest found (electronic energies, gas phase; relative to separate molecules; products apart, ions in contact; closed-shell steps only; machine-learned potential)

{
  "reactant": "C/C(=C\\C(N)O)CBr",
  "reactions_kcal_mol": [
    {
      "product": "C/C(=C\\C=O)CBr.N",
      "reaction_energy": 7,
      "barrier": 42,
      "error": 1,
      "type": "loss of ammonia"
    },
    {
      "product": "C=C(/C=C/O)CBr.N",
      "reaction_energy": 15,
      "barrier": 55,
      "error": 1,
      "type": "loss of ammonia"
    },
    {
      "product": "C=C(/C=C/N)CBr.O",
      "reaction_energy": 10,
      "barrier": 56,
      "error": 1,
      "type": "loss of water"
    },
    {
      "product": "C/C(=C\\C=N)CBr.O",
      "reaction_energy": 9,
      "barrier": 60,
      "error": 1,
      "type": "loss of water"
    },
    {
      "product": "C=C(/C=C\\N)CBr.O",
      "reaction_energy": 11,
      "barrier": 61,
      "error": 1,
      "type": "loss of water"
    },
    {
      "product": "CC(=C=CN)CBr.O",
      "reaction_energy": 26,
      "barrier": 65,
      "error": 1,
      "type": "loss of water"
    },
    {
      "product": "C=C(C)CBr.NC=O",
      "reaction_energy": -1,
      "barrier": 72,
      "error": 1
    }
  ]
}
{
  "reactant": "COC1=NCCS1",
  "reactions_kcal_mol": [
    {
      "product": "CN1CCSC1=O",
      "reaction_energy": -20,
      "barrier": 58,
      "error": 1,
      "type": "[1,3] shift of a group"
    },
    {
      "product": "C/C=N\\C(=S)OC",
      "reaction_energy": 11,
      "barrier": 73,
      "error": 1
    },
    {
      "product": "CSCCN=C=O",
      "reaction_energy": -7,
      "barrier": 86,
      "error": 2
    }
  ]
}
{
  "reactant": "COCC(=O)CC(C)N(C)C",
  "reactions_kcal_mol": [
    {
      "product": "C=C(O)CC(C)N(C)C.C=O",
      "reaction_energy": 19,
      "barrier": 62,
      "error": 1,
      "type": "loss of formaldehyde"
    },
    {
      "product": "C.CC(CC(=O)C=O)N(C)C",
      "reaction_energy": -1,
      "barrier": 87,
      "error": 2,
      "type": "loss of methane"
    }
  ]
}
{
  "reactant": "C=C/C=C(\\CC=C)C(=O)S",
  "reactions_kcal_mol": [
    {
      "product": "O=C(S)[C@]12C=CCC[C@H]1C2",
      "reaction_energy": -15,
      "barrier": 33,
      "error": 1
    },
    {
      "product": "C=C/C=C(/C=C\\C)C(=O)S",
      "reaction_energy": 0,
      "barrier": 41,
      "error": 1,
      "type": "[1,5] hydrogen shift"
    },
    {
      "product": "C=C/C=C/CC=C.O=C=S",
      "reaction_energy": -3,
      "barrier": 51,
      "error": 2
    },
    {
      "product": "C=C/C=C1\\CCCOC1=S",
      "reaction_energy": -4,
      "barrier": 61,
      "error": 1
    }
  ]
}
{
  "reactant": "CC(C)(Cl)C(N)S",
  "reactions_kcal_mol": [
    {
      "product": "CC(C)(Cl)C([NH3+])[S-]",
      "reaction_energy": 18,
      "barrier": 30,
      "error": 1,
      "type": "[1,3] hydrogen shift"
    },
    {
      "product": "CC(C)(Cl)C=N.S",
      "reaction_energy": 18,
      "barrier": 43,
      "error": 1,
      "type": "loss of hydrogen sulfide"
    },
    {
      "product": "CC1(C)[NH2+]C1S.[Cl-]",
      "reaction_energy": 47,
      "barrier": 50,
      "error": 1,
      "type": "loss of chloride"
    },
    {
      "product": "C[C@H](CCl)[C@H](N)S",
      "reaction_energy": 4,
      "barrier": 68,
      "error": 1
    },
    {
      "product": "CC(C)Cl.NC=S",
      "reaction_energy": 9,
      "barrier": 75,
      "error": 1
    },
    {
      "product": "C[C@H](N)[C@](C)(S)Cl",
      "reaction_energy": 4,
      "barrier": 89,
      "error": 1
    }
  ]
}
{
  "reactant": "C=C/C=C(/C=O)CO",
  "reactions_kcal_mol": [
    {
      "product": "C/C=C\\C(C=O)=C\\O",
      "reaction_energy": -8,
      "barrier": 39,
      "error": 1,
      "type": "[1,5] hydrogen shift"
    },
    {
      "product": "C=C(C=O)/C=C\\CO",
      "reaction_energy": 4,
      "barrier": 53,
      "error": 1,
      "type": "[1,5] shift of a group"
    },
    {
      "product": "CC1C=C(C=O)CO1",
      "reaction_energy": -7,
      "barrier": 63,
      "error": 1
    },
    {
      "product": "C=C=CC(=C)C=O.O",
      "reaction_energy": 27,
      "barrier": 73,
      "error": 1,
      "type": "loss of water"
    },
    {
      "product": "O=C[C@H]1C=CC[C@H]1O",
      "reaction_energy": -11,
      "barrier": 78,
      "error": 1
    },
    {
      "product": "O/C=C(/CO)C1C=C1",
      "reaction_energy": 48,
      "barrier": 89,
      "error": 1
    },
    {
      "product": "C=C/C=C/C=O.C=O",
      "reaction_energy": 23,
      "barrier": 93,
      "error": 1,
      "type": "loss of formaldehyde"
    }
  ]
}
{
  "reactant": "O=C1OC[SiH2]C(Cl)CO1",
  "reactions_kcal_mol": [
    {
      "product": "C=CCl.O=C1OC[SiH2]O1",
      "reaction_energy": -11,
      "barrier": 42,
      "error": 1
    },
    {
      "product": "O=C1OCC[SiH](Cl)CO1",
      "reaction_energy": -43,
      "barrier": 50,
      "error": 1
    },
    {
      "product": "O=C1OCC([SiH2]Cl)CO1",
      "reaction_energy": -39,
      "barrier": 58,
      "error": 1
    },
    {
      "product": "ClC1COC[SiH2]1.O=C=O",
      "reaction_energy": -10,
      "barrier": 58,
      "error": 1,
      "type": "loss of carbon dioxide"
    },
    {
      "product": "C=C(Cl)[SiH2]COC(=O)O",
      "reaction_energy": -5,
      "barrier": 69,
      "error": 1
    },
    {
      "product": "C=[SiH]C(Cl)COC(=O)O",
      "reaction_energy": 12,
      "barrier": 71,
      "error": 1
    },
    {
      "product": "O=COC[C@H](Cl)[Si@@H]1CO1",
      "reaction_energy": 2,
      "barrier": 72,
      "error": 1
    }
  ]
}
{
  "reactant": "C1SN=C2SC12.C=C1CSSN1",
  "reactions_kcal_mol": [
    {
      "product": "C1SSN=C1C[C@]12NSC[C@H]1S2",
      "reaction_energy": -66,
      "barrier": 1,
      "error": 1,
      "type": "addition"
    },
    {
      "product": "C=C1CSSN1C1=NSCC1S",
      "reaction_energy": -60,
      "barrier": 5,
      "error": 1
    },
    {
      "product": "C1[S+]=N[C@H]2S[C@@H]12.C=C1CSS[N-]1",
      "reaction_energy": -12,
      "barrier": 9,
      "error": 2,
      "type": "hydrogen transfer between molecules"
    }
  ]
}
{
  "reactant": "C=C1C(CC)=C(F)C1(C)N",
  "reactions_kcal_mol": [
    {
      "product": "C=C=C(CC)/C(F)=C(\\C)N",
      "reaction_energy": 4,
      "barrier": 35,
      "error": 1,
      "type": "ring opening"
    },
    {
      "product": "C=C=C(CC)/C(F)=C(/C)N",
      "reaction_energy": 5,
      "barrier": 44,
      "error": 1,
      "type": "ring opening"
    },
    {
      "product": "C=C(C(C)=N)/C(=C/F)CC",
      "reaction_energy": -9,
      "barrier": 53,
      "error": 1
    },
    {
      "product": "CCC1=C(F)[C@]2(C)N[C@]12C",
      "reaction_energy": 23,
      "barrier": 75,
      "error": 1
    },
    {
      "product": "C=C1C(=C)C(CC)=C1F.N",
      "reaction_energy": 18,
      "barrier": 75,
      "error": 1,
      "type": "loss of ammonia"
    }
  ]
}
{
  "reactant": "C=C1[CH-][NH+]=C1O.O/N=C/CPO",
  "reactions_kcal_mol": [
    {
      "product": "C=C(C=N)C=O.O/N=C/CPO",
      "reaction_energy": -78,
      "barrier": -7,
      "error": 1
    }
  ]
}
{
  "reactant": "N=CSCN.O=C1[C@]23C=C[C@]12O3",
  "reactions_kcal_mol": [
    {
      "product": "N=CSCN[C@]1(O)[C@]23C=C[C@]12O3",
      "reaction_energy": -14,
      "barrier": 32,
      "error": 1,
      "type": "addition"
    }
  ]
}
{
  "reactant": "C=C/C=C\\C(=O)SC",
  "reactions_kcal_mol": [
    {
      "product": "CSC1=CC=CCO1",
      "reaction_energy": 8,
      "barrier": 28,
      "error": 1,
      "type": "ring closure (ring of 6)"
    },
    {
      "product": "C=CCC=C=O.C=S",
      "reaction_energy": 45,
      "barrier": 61,
      "error": 1
    },
    {
      "product": "CSC1=C[C@H]2C[C@H]2O1",
      "reaction_energy": 22,
      "barrier": 63,
      "error": 2
    },
    {
      "product": "C=C1CC1C(=O)SC",
      "reaction_energy": 19,
      "barrier": 83,
      "error": 1
    },
    {
      "product": "C=CC1CSC(=O)C1",
      "reaction_energy": -15,
      "barrier": 96,
      "error": 1
    }
  ]
}